Calculated relative energies of isomers, kcal/mol (gas phase, no zero-point energy; best shapes found; ±0.6 kcal/mol)

| isomer | energy |
|---|---|
| OCC(CO)c1cccs1 | 0.0 |
| OC[C@@H]1CO[C@H]2C=CS[C@H]12 | 25.4 |
| OC[C@@H]1[C@H](O)[C@]12C=CCS2 | 29.3 |

---

| isomer | energy |
|---|---|
| CSN[C@@]1(N)OC[C@@H](F)S1 | 0.0 |
| CS/C(N)=N/OCC(F)S | 29.0 |
| CS[C@@]1(N)NOC[C@@H](F)S1 | 33.1 |
| CS[C@@]1([NH3+])[N-]OC[C@@H](F)S1 | 75.0 |

---

| isomer | energy |
|---|---|
| CCC(Cl)COC=O | 0.0 |
| C[C@@]1(Cl)CCO[C@H]1O | 2.2 |
| C[C@@H]1[C@H](Cl)CO[C@H]1O | 4.7 |
| C[C@@H](C=O)[C@H](Cl)CO | 11.0 |
| C=C(Cl)C(C)C(O)O | 12.9 |
| C/C(=C\O)C(Cl)CO | 17.9 |

---

| isomer | energy |
|---|---|
| C[C@@H]1NCC(=O)[C@H]1C#N | 0.0 |
| C[C@@H]1[C@@H](C#N)C(=O)N1C | 1.0 |
| CC1NCC(=O)C1=C=N | 19.1 |
| CNC(C)C(=C=O)C#N | 19.4 |

---

| isomer | energy |
|---|---|
| CBCB(O)CNN | 0.0 |
| BC(C)B(O)CNN | 14.3 |
| N[NH+]1C[BH2-]CB(O)C1 | 17.2 |
| BCCB(O)CNN | 18.3 |

---

| isomer | energy |
|---|---|
| C=C(C)C(=O)C(C)BCl | 0.0 |
| CC1=C(O)C(C)(Cl)CB1 | 7.7 |
| C[C@@H]1BC[C@](C)(Cl)C1=O | 13.5 |
| B=C(C)C(=O)C(C)(C)Cl | 47.0 |